Calculated barriers (gas phase, no zero-point energy; relative to the pair in contact; closed-shell steps only; machine-learned potential)

Reactant: CSC=C=O.[Cl-]
Product: CCl.O=C=C[S-]
Barrier: 27.1 ± 0.4 kcal/mol


Reactant: O=C=Cc1ccc(F)cc1.[Cl-]
Product: [O-]/C(=C/Cl)c1ccc(F)cc1
Barrier: 71.0 ± 2.1 kcal/mol